Reactions found by calculation (gas phase, electronic energies; reactants and products apart; closed-shell steps only; machine-learned potential)

C1=C[N:2]=C([OH:1])CC1 → C1=C[NH:2]C(=[O:1])CC1 ([1,3] hydrogen shift): broken O1–H3; formed N2–H3; barrier 34.0 ± 0.5 kcal/mol, energy change -11.6 ± 0.5 kcal/mol

OC1=NC=[CH:1]C[CH2:2]1 → OC1=[CH:2]C[CH2:1]C=N1 ([1,5] hydrogen shift): broken C2–H3; formed C1–H3; barrier 49.4 ± 0.5 kcal/mol, energy change 9.1 ± 0.5 kcal/mol

O[C:1]1=NC=C[CH2:2]C1 → O[CH:1]1C[CH:2]=CC=N1 ([1,5] hydrogen shift): broken C2–H3; formed C1–H3; barrier 51.4 ± 0.5 kcal/mol, energy change 12.1 ± 0.5 kcal/mol

OC1=NC=C[CH2:1][CH2:2]1 → OC(/N=C\C=[CH2:1])=[CH2:2] (ring opening): broken C1–C2; barrier 55.9 ± 0.5 kcal/mol, energy change 30.2 ± 0.5 kcal/mol

O[C:1]1=NC=[CH:2]C[CH2:3]1 → O[C@@H:1]1N=C[C@@H:2]2C[C@H:3]12 (rearrangement): broken C3–H4; formed C1–H4, C2–C3; barrier 78.2 ± 0.5 kcal/mol, energy change 23.2 ± 0.5 kcal/mol

C1=CN=[C:2]([OH:1])[CH2:3]C1 → C(=C/N=[C:2]=[O:1])/C[CH3:3] (rearrangement): broken O1–H4, C2–C3; formed C3–H4; barrier 83.1 ± 0.5 kcal/mol, energy change 2.8 ± 0.5 kcal/mol

C[C:1]#C[O:2][C:3](C)(C(=O)Cl)[OH:4] → C[C:3](C(=O)Cl)=[O:4].C[CH:1]=C=[O:2] (fragmentation): broken O2–C3, O4–H5; formed C1–H5; barrier 21.0 ± 0.7 kcal/mol, energy change -15.8 ± 0.7 kcal/mol

C[C:1]#C[O:2][C:3](C)(O)C(Cl)=[O:4] → C[C:1](=C=[O:2])[O:4]/C(Cl)=[C:3](\C)O ([3,3] sigmatropic shift): broken O2–C3; formed C1–O4; barrier 29.2 ± 0.8 kcal/mol, energy change 1.8 ± 0.7 kcal/mol

C[C:1]#C[O:2][C:3](O)(C(=O)Cl)[CH3:4] → C[CH:1]=C=[O:2].O=C(Cl)[C:3](O)=[CH2:4] (fragmentation): broken O2–C3, C4–H5; formed C1–H5; barrier 29.6 ± 0.7 kcal/mol, energy change -11.7 ± 0.7 kcal/mol

CC#CO[C:1](C)([OH:2])[C:3](=O)[Cl:4] → CC#CO[C:1](C)=[O:2].[ClH:4].[O+]#[C-:3] (fragmentation): broken C1–C3, O2–H5, C3–Cl4; formed Cl4–H5; barrier 31.7 ± 0.7 kcal/mol, energy change 4.6 ± 0.7 kcal/mol

CC#C[O:1][C:2](C)(C(=O)Cl)[OH:3] → CC#C[OH:1].C[C:2](C(=O)Cl)=[O:3] (fragmentation): broken O1–C2, O3–H4; formed O1–H4; barrier 45.2 ± 0.7 kcal/mol, energy change 13.2 ± 0.7 kcal/mol

C=C1CN[C:1]([NH2:2])([F:3])ON1OC → C=C1CN[C:1](=[NH:2])ON1OC.[FH:3] (loss of hydrogen fluoride): broken C1–F3, N2–H4; formed F3–H4; barrier 24.8 ± 0.8 kcal/mol, energy change 10.4 ± 0.8 kcal/mol

NC1(F)NCC(=[CH2:1])[N:2]([O:3][CH3:4])O1 → NC1(F)NCC([CH3:1])=[N:2]O1.[O:3]=[CH2:4] (loss of formaldehyde): broken N2–O3, C4–H5; formed C1–H5; barrier 25.5 ± 0.8 kcal/mol, energy change -31.9 ± 0.8 kcal/mol

C=C1C[NH:1][C:2](N)([F:3])ON1OC → C=C1C[N:1]=[C:2](N)ON1OC.[FH:3] (loss of hydrogen fluoride): broken N1–H4, C2–F3; formed F3–H4; barrier 29.2 ± 0.8 kcal/mol, energy change 5.8 ± 0.8 kcal/mol

CO[N:5]1C(=[CH2:1])CN[C:2](N)([F:3])[O:4]1 → CO/[N:5]=C(/CN[C:2](N)=[O:4])[CH2:1][F:3] (rearrangement): broken C2–F3, O4–N5; formed C1–F3; barrier 36.8 ± 0.9 kcal/mol, energy change -53.0 ± 0.8 kcal/mol

CO[N:3]1C(=[CH2:1])CNC(N)(F)[O:2]1 → CO/[N:3]=C1/CNC(N)(F)[O:2][CH2:1]1 ([1,3] shift of a group): broken O2–N3; formed C1–O2; barrier 37.3 ± 2.1 kcal/mol, energy change -41.0 ± 0.8 kcal/mol

SN1C[C:1]12C(Br)=N[O:2]2 → SN1C/[C:1]1=C(/Br)N=[O:2] (ring opening): broken C1–O2; barrier 31.8 ± 0.6 kcal/mol, energy change 5.6 ± 0.6 kcal/mol

BrC1=[N:4]O[C:3]12C[N:2]2[SH:1] → BrC1=[C:3](C[N:2]=[S:1])O[NH:4]1 (rearrangement): broken S1–H5, N2–C3; formed N4–H5; barrier 38.8 ± 0.6 kcal/mol, energy change 9.5 ± 2.1 kcal/mol

S[N:1]1[CH2:2][C:3]12C(Br)=N[O:4]2 → [SH+]=[N:1][C:3](/C(Br)=N\[O-:4])=[CH2:2] (rearrangement): broken N1–C2, C3–O4; barrier 41.0 ± 2.1 kcal/mol, energy change 4.5 ± 2.1 kcal/mol

BrC1=NOC12[N:2]([SH:1])[CH2:3]2 → BrC1=NOC1([N:2]=[S:1])[CH3:3] (rearrangement): broken S1–H4, N2–C3; formed C3–H4; barrier 43.6 ± 2.1 kcal/mol, energy change -9.2 ± 2.1 kcal/mol

FC1=[C:1]2C=N[C:2]2(Br)C1=S → FC1=[C:1]=CN=[C:2](Br)C1=S (ring opening): broken C1–C2; barrier 22.9 ± 0.7 kcal/mol, energy change -29.8 ± 2.1 kcal/mol

FC1=C2C=N[C:1]2(Br)[C:2]1=S → FC(C1=CN=[C:1]1Br)=[C:2]=S (ring opening): broken C1–C2; barrier 27.3 ± 2.1 kcal/mol, energy change 0.7 ± 0.7 kcal/mol

F[C:1]1=C2C=N[C:2]2([Br:3])[C:4]1=S → F/[C:1](=C1\C=N[C:2]1=[C:4]=S)[Br:3] (rearrangement): broken C1–C4, C2–Br3; formed C1–Br3; barrier 64.6 ± 0.7 kcal/mol, energy change -25.5 ± 0.7 kcal/mol

C[SiH2]C1=C[C@@H:1]([NH2:2])[CH2:3][C@@]1(C)N → C[SiH2]C1=C[CH:1]=[CH:3]C1(C)N.[NH3:2] (loss of ammonia): broken C1–N2, C3–H4; formed N2–H4; barrier 68.7 ± 0.7 kcal/mol, energy change 13.6 ± 0.7 kcal/mol

C[SiH2]C1=C[C@@H](N)C[C@@:1]1([CH3:2])[NH2:3] → C[SiH2]C1=CC(N)C[C:1]1=[CH2:2].[NH3:3] (loss of ammonia): broken C1–N3, C2–H4; formed N3–H4; barrier 72.0 ± 0.7 kcal/mol, energy change 13.9 ± 0.7 kcal/mol

C[SiH2][C:1]1=[CH:2][C@@H]([NH2:3])C[C@@]1(C)N → C[SiH2][C@H:1]1[C@](C)(N)C[C@H]2[C@@H:2]1[NH:3]2 (rearrangement): broken N3–H4; formed C1–H4, C2–N3; barrier 77.0 ± 0.7 kcal/mol, energy change 16.4 ± 0.7 kcal/mol

C[SiH2][C:1]1=C[C@@H](N)C[C@@:2]1(C)[NH2:3] → C[SiH2]/[CH:1]=C/C(N)C[C:2](C)=[NH:3] (rearrangement): broken C1–C2, N3–H4; formed C1–H4; barrier 93.8 ± 0.7 kcal/mol, energy change 12.3 ± 0.7 kcal/mol

C[SiH2]C1=C[C@@H](N)[CH2:1][C@@:2]1(C)[NH2:3] → C[SiH2]/C(=C/C(N)[CH3:1])[C:2](C)=[NH:3] (rearrangement): broken C1–C2, N3–H4; formed C1–H4; barrier 96.3 ± 0.7 kcal/mol, energy change 11.3 ± 0.7 kcal/mol

O=C1CC=[C:1]2C1=C[O:2]2 → O=C1CC=[C:1]=C1C=[O:2] (ring opening): broken C1–O2; barrier 33.8 ± 0.4 kcal/mol, energy change 8.9 ± 0.3 kcal/mol

O=C1CC=[C:1]2[O:2][CH:3]=[C:4]12 → O=C(CC=[C:1]=[O:2])[C:4]#[CH:3] (rearrangement): broken C1–C4, O2–C3; barrier 46.1 ± 0.3 kcal/mol, energy change -11.8 ± 0.3 kcal/mol

O=C1C2=[CH:2]OC2=C[CH2:1]1 → O=C1C2=C(C=[CH:1]1)O[CH2:2]2 ([1,5] hydrogen shift): broken C1–H3; formed C2–H3; barrier 73.9 ± 0.5 kcal/mol, energy change -2.1 ± 0.3 kcal/mol

C1=[C:3]2O[CH:4]=C2C(=[O:1])[CH2:2]1 → C1=[CH:2]C([OH:1])=C2[C@:3]13O[C@@H:4]23 (rearrangement): broken C2–H5; formed O1–H5, C3–C4; barrier 77.3 ± 0.3 kcal/mol, energy change 19.5 ± 0.3 kcal/mol

C1OCC1[CH:3]=[CH2:2].[SiH3]CC[OH:1] → [SiH3]CC[O:1][CH:3](C1COC1)[CH3:2] (addition): broken O1–H4; formed O1–C3, H4–C2; barrier 50.2 ± 0.7 kcal/mol, energy change -19.5 ± 0.7 kcal/mol

C1OCC1[CH:3]=[CH2:2].[SiH3]CC[OH:1] → [SiH3]CC[O:1][CH2:2][CH2:3]C1COC1 (addition): broken O1–H4; formed O1–C2, H4–C3; barrier 55.6 ± 0.7 kcal/mol, energy change -17.7 ± 0.7 kcal/mol

CCC=[C:1]=[C:2](C)C[CH2:3]NC → CC/C=[CH:1]/[C@@:2]1(C)C[C@H:3]1NC (rearrangement): broken C3–H4; formed C1–H4, C2–C3; barrier 52.8 ± 0.7 kcal/mol, energy change -7.2 ± 0.7 kcal/mol

Br[C:1]1=[N:2]CCC1.CC1=CN([SH:3])C1 → CC1=CN([S:3][C:1]2(Br)CCC[NH:2]2)C1 (addition): broken S3–H4; formed C1–S3, N2–H4; barrier 26.4 ± 0.8 kcal/mol, energy change -21.5 ± 0.8 kcal/mol

C[C@@]1(O)[C@H:5]([CH3:4])[S:6]1.Cl[B-:2]1(C=[NH2+:1])C[CH2:3]1 → CC(O)([CH:5]=[CH2:4])[SH:6].Cl[B:2](C=[NH:1])C[CH3:3] (exchange): broken N1–H7, B2–C3, C4–H8, C5–S6; formed C3–H8, H7–S6; barrier 43.9 ± 0.8 kcal/mol, energy change -2.4 ± 0.8 kcal/mol

C[C@@]1(O)[C@H:5](C)[S:6]1.Cl[B-:2]1(C=[NH2+:1])[CH2:3][CH2:4]1 → C[C@@](O)([C@H:5](C)[B:2](Cl)C=[NH:1])[SH:6].[CH2:3]=[CH2:4] (exchange): broken N1–H7, B2–C3, B2–C4, C5–S6; formed B2–C5, H7–S6; barrier 45.6 ± 0.8 kcal/mol, energy change 1.3 ± 0.8 kcal/mol

C[CH:1]=C=[N:2][CH2:3][PH:4]C → C[CH2:1]C#[N:2].C[P:4]=[CH2:3] (fragmentation): broken N2–C3, P4–H5; formed C1–H5; barrier 29.3 ± 0.5 kcal/mol, energy change -8.1 ± 0.5 kcal/mol